Computed reactions and their energies (gas phase, no zero-point energy; reactants and products apart)

reaction, reaction energy (kJ/mol)
C=C(C#CC)C(C)=C(O)O>>CC#C/C(C)=C(\C)C(=O)O,-106 ± 2
C=C(C#CC)C(C)=C(O)O>>CC#C/C(C)=C(/C)C(=O)O,-95 ± 2
CC(=O)N=S.N/C=C/CBr>>C/C(O)=[N+](\[S-])C(Br)/C=C/N,-100 ± 9
COC(=O)CNCF>>C=NCC(=O)OC.F,72 ± 2
COC(=O)CNCF>>CO/C(O)=C\NCF,118 ± 2
COC(=O)CNCF>>C=C(O)OC.N=CF,148 ± 2
COC(=O)CNCF>>CO.O=C=CNCF,194 ± 2
COC(=O)CNCF>>OC1(CNCF)CO1,119 ± 2
COC(=O)CNCF>>C=O.O[C]CNCF,353 ± 2